Loss of hydrogen bromide: 10 computed examples (gas phase, no zero-point energy; products apart; closed-shell steps only; from a machine-learned potential)

(barrier, reaction energy; eV)
- SC1(S)OC1(Cl)Br → Br.O=C(Cl)C(=S)S: 0.31 ± 0.02, -0.91 ± 0.02
- O[C@@]1(Br)[C@H]2CN21 → Br.O=C1C2CN12: 1.10 ± 0.02, 0.38 ± 0.02
- C#CC(F)(Br)CC → Br.C#C/C(F)=C/C: 2.18 ± 0.02, 0.68 ± 0.02
- CCC(Br)CSC → Br.CC/C=C/SC: 2.20 ± 0.02, 0.92 ± 0.02
- C[C@@H](Br)C#C[C@](N)(Cl)CO → Br.C=CC#CC(N)(Cl)CO: 2.28 ± 0.03, 0.81 ± 0.03
- CCC(C)(Br)[SiH2]OF → Br.C/C=C(\C)[SiH2]OF: 2.33 ± 0.02, 0.86 ± 0.03
- CCN=C=C(Br)CC → Br.C/C=N\C#CCC: 2.49 ± 0.03, 0.99 ± 0.03
- CCN=C=C(Br)CC → Br.CC=C=C=NCC: 2.82 ± 0.09, 1.26 ± 0.03
- C=C1C[C@@](N)(Br)[C@@H](F)CO1 → Br.C=C1C=C(N)C(F)CO1: 3.19 ± 0.03, 0.62 ± 0.03
- C=C(Br)C(C#N)(C#N)C(C)=S → Br.C#CC(C#N)(C#N)C(C)=S: 3.39 ± 0.03, 1.60 ± 0.03